Isomers by computed energy, kcal/mol (gas phase, electronic energies; best shapes found; from a machine-learned potential, ±0.4 kcal/mol)

CC(=O)/C(O)=C\C=C/O < CC(=O)C(=O)/C=C/CO < C=C(O)C(=O)/C=C/CO < CC(=O)/C(O)=C/C1CO1 < CC(=O)C1=CC(CO)O1
0.0, 2.6, 7.8, 14.5, 26.2

---

CC1OCCSC1=O < C[C@@]1(C=O)OC[C@H]1S < CC(=C=O)OCCS
0.0, 27.5, 36.9